[R]C1CS1 with nitrone: computed barriers against R (gas phase, no zero-point energy; relative to separate molecules; lowest routes found; machine-learned potential, ±0.7 kcal/mol)

R = 2-hydroxyethyl: C=[N+](C)[O-].OCCC1CS1 → CN1CSC(CCO)CO1

| R | barrier relative to R = H (kcal/mol) | reaction energy (kcal/mol) |
|---|---|---|
| difluoromethyl | -1.6 | -27.8 |
| fluoromethyl | +0.4 | -28.1 |
| trifluoromethyl | -2.2 | -28.9 |
| cyclopropyl | -0.1 | -28.8 |
| ethynyl | -0.4 | -28.7 |
| 2-hydroxyethyl | +0.5 | -27.9 |
| mercapto | -4.3 | -27.7 |
| H | 0.0 | -29.7 |
| propargyl | -1.0 | -27.0 |
| methylsulfinyl | -4.1 | -27.9 |
| tert-butyl | -0.6 | -26.5 |
| methoxy | -2.5 | -26.8 |
(R = H: 39.0 kcal/mol)